Isomers, calculated energies in kcal/mol (electronic energies, gas phase; best shapes found; machine-learned potential)

C[C@H]1SC[C@]1(C)Cl < CC(C)C1(Cl)CS1 < C=CC(C)(Cl)CS
0.0, 4.2 ± 0.5, 6.8 ± 0.5

---

C/C=N/C(F)(CC)CN=O < C/C=N/C(CC)(CF)N=O < C=CNC(CC)(CF)N=O
0.0, 7.0 ± 0.7, 12.5 ± 0.7

---

C#C/N=C(\C)CC=N < C#CN/C(C)=C\C=N < C=C=NC(=C)C1CN1 < C#C/N=C(\C)C1CN1 < C#C/N=C(\C)[CH-][NH+]=C < C=C=N[C@@]1(C)[C@H]2N[C@H]21 < C#CN/C(C)=C1\CN1
0.0, 1.7 ± 0.6, 9.3 ± 0.6, 13.6 ± 0.6, 19.1 ± 0.6, 31.1 ± 0.6, 33.2 ± 0.6

---

CSCC#CCC#N < CSC#CC1=C(N)C1 < CSC=C=C1CC1=N
0.0, 42.1 ± 0.6, 43.1 ± 0.6

---

O=C1C=CCC1=O < O=C1C=CC=C1O < O=C=C/C=C\C=O < C=C/C=C1/OC1=O < O=C1CC=C=C1O
0.0, 7.4 ± 0.3, 15.3 ± 0.3, 41.8 ± 0.3, 58.4 ± 0.3

---

C/C=C(\Br)C(=O)Cl < C/C=C(/Cl)C(=O)Br < CC(Cl)C(Br)=C=O < C=C/C(Br)=C(\O)Cl
0.0, 4.2 ± 0.5, 14.9 ± 0.5, 18.4 ± 0.5